Easiest reactions found, calculated (gas phase, no zero-point energy; products apart; ±0.6 kcal/mol)

reactant: C[SiH2]C(C)(C=O)NN
product: CC(=N)C=O.C[SiH2]N
reaction energy: -26.0 kcal/mol
barrier: 27.1 kcal/mol

reactant: C[SiH2]C(C)(C=O)NN
product: C[SiH2]/C(C)=C/O.N=N
reaction energy: +23.2 kcal/mol
barrier: 39.5 kcal/mol

reactant: C[SiH2]C(C)(C=O)NN
product: C[SiH2]C(C)=N.NC=O
reaction energy: -19.5 kcal/mol
barrier: 58.4 kcal/mol

reactant: C[SiH2]C(C)(C=O)NN
product: C/[SiH]=C(/C)NN.C=O
reaction energy: +50.7 kcal/mol
barrier: 59.4 kcal/mol